Calculated barriers (electronic energies, gas phase; relative to separate molecules; from a machine-learned potential)

{"reactant": "Br.COCC1CO1", "reactions_kcal_mol": [{"product": "COCC(Br)CO", "barrier": 27.5, "error": 0.5}, {"product": "COCC(O)CBr", "barrier": 28.7, "error": 0.5}, {"product": "CBr.OCC1CO1", "barrier": 50.2, "error": 0.5}, {"product": "COCCOCBr", "barrier": 54.6, "error": 0.5}]}


{"reactant": "Br.CP(C)C1CO1", "reactions_kcal_mol": [{"product": "C=O.CP(C)CBr", "barrier": 47.6, "error": 0.5}, {"product": "CP(C)COCBr", "barrier": 48.9, "error": 0.5}, {"product": "C1CO1.CP(C)Br", "barrier": 49.8, "error": 0.5}, {"product": "C.CP(Br)C1CO1", "barrier": 51.9, "error": 0.5}]}


{"reactant": "Br.FC(F)(F)c1ccc(C2CO2)cc1", "reactions_kcal_mol": [{"product": "OCC(Br)c1ccc(C(F)(F)F)cc1", "barrier": 20.2, "error": 1.0}, {"product": "FC(F)(F)C1=CC[C@@](Br)([C@@H]2CO2)C=C1", "barrier": 44.1, "error": 1.0, "type": "addition"}, {"product": "FC(F)(F)C1=CC=C([C@@H]2CO2)[C@@H](Br)C1", "barrier": 47.2, "error": 1.0, "type": "addition"}]}